Loss of methanol, calculated (electronic energies, gas phase; products apart; closed-shell steps only; from a machine-learned potential, ±3 kJ/mol)

(reaction energy; kJ/mol)
C=CC(C)(C)N(C)OC | C=CC(C)(C)N=C.CO | -67
C=C(OC)C(C)CCl | C#CC(C)CCl.CO | 148
C=CN(C)CCOC | C=CN(C)C=C.CO | 42
CO[C@@H](Br)[C@H](C)C(=O)F | C/C(=C\Br)C(=O)F.CO | 80
CON1CC1(N)OC | C=NC(=N)OC.CO | -157
COC/C=C/N(C)CB(O)O | C=C=CN(C)CB(O)O.CO | 126